Calculated reaction path (gas phase, no zero-point energy; ±3 kJ/mol)

CNC1=CCC1(C)OC → C=C/C(NC)=C(\C)OC (ring opening)

22
reactant, positions in Å
C 1.5 -1.7 1.8
N 0.4 -1.4 0.9
C 0.4 -0.2 0.3
C 1.2 0.9 0.3
C 0.4 1.6 -0.8
C -0.4 0.3 -0.9
C -0.3 -0.4 -2.2
O -1.8 0.4 -0.7
C -2.2 0.9 0.6
H 1.3 -2.6 2.3
H 1.7 -0.9 2.5
H 2.5 -1.8 1.2
H -0.0 -2.1 0.4
H 2.1 1.2 0.9
H 0.9 1.9 -1.7
H -0.2 2.5 -0.5
H -0.8 0.1 -3.0
H 0.8 -0.5 -2.5
H -0.7 -1.5 -2.1
H -1.9 1.9 0.7
H -1.8 0.3 1.4
H -3.3 0.9 0.6

22
transition state, 139 kJ/mol above the reactant
C 1.3 -1.3 2.1
N 0.3 -1.1 1.1
C 0.4 -0.2 0.1
C 1.4 0.8 -0.0
C 0.8 1.8 -0.8
C -0.5 0.0 -0.9
C -0.2 -0.3 -2.4
O -1.9 -0.2 -0.7
C -2.4 0.3 0.5
H 1.0 -2.0 2.8
H 1.5 -0.3 2.6
H 2.3 -1.6 1.6
H -0.1 -2.0 0.8
H 2.4 0.7 0.3
H 1.4 2.4 -1.5
H -0.1 2.3 -0.4
H -0.8 0.4 -3.0
H 0.8 -0.2 -2.6
H -0.5 -1.3 -2.6
H -2.0 1.3 0.7
H -2.0 -0.3 1.4
H -3.4 0.3 0.5

22
product, 2 kJ/mol relative to the reactant
C 1.5 -1.2 2.1
N 0.3 -0.8 1.4
C 0.4 -0.1 0.1
C 1.6 0.7 -0.0
C 1.6 2.0 -0.4
C -0.5 -0.2 -0.8
C -0.6 0.4 -2.2
O -1.6 -1.1 -0.5
C -2.7 -0.4 0.0
H 1.2 -1.8 3.0
H 2.1 -0.4 2.4
H 2.1 -1.9 1.5
H -0.4 -1.6 1.2
H 2.6 0.2 0.1
H 2.5 2.5 -0.5
H 0.7 2.5 -0.5
H -1.4 1.1 -2.3
H 0.3 0.9 -2.4
H -0.8 -0.4 -2.9
H -3.1 0.3 -0.7
H -2.5 0.2 0.9
H -3.5 -1.1 0.2

Changing bonds at start, saddle and product (Å; atoms numbered as listed): C5–C6 1.57, 2.24, 3.13